Calculated reaction path (gas phase, no zero-point energy; from a machine-learned potential, ±0.4 kcal/mol)

C=C/C=C(\OCC)C(C)O → C=C.C=CCC(=O)C(C)O (loss of ethylene)

Reactant (Å):
C -0.3 -0.2 -3.7
C -0.1 0.3 -2.5
C 0.5 -0.5 -1.4
C 0.7 -0.1 -0.2
O 0.5 1.3 0.1
C -0.3 1.6 1.2
C -1.8 1.3 0.8
C 1.2 -1.0 0.9
C 0.2 -1.7 1.7
O 2.0 -0.2 1.8
H -0.1 -1.2 -4.0
H -0.8 0.4 -4.5
H -0.3 1.3 -2.3
H 0.7 -1.5 -1.6
H -0.0 1.1 2.1
H -0.2 2.7 1.3
H -1.9 0.3 0.7
H -2.4 1.6 1.7
H -2.1 1.9 -0.1
H 1.9 -1.7 0.4
H -0.4 -2.3 1.0
H -0.5 -1.0 2.2
H 0.7 -2.3 2.5
H 2.5 0.5 1.4

Transition state (Å), 42.5 kcal/mol above it:
C -0.7 -0.0 -3.4
C -0.1 0.4 -2.2
C 0.1 -0.4 -1.1
C 1.0 -0.0 -0.0
O 1.1 1.2 0.2
C -0.7 1.9 0.9
C -1.7 1.0 0.4
C 1.5 -1.0 1.0
C 0.3 -1.7 1.7
O 2.3 -0.4 1.9
H -1.0 -1.0 -3.5
H -0.8 0.7 -4.2
H 0.2 1.4 -2.1
H -0.0 -1.5 -1.2
H -0.4 1.8 1.9
H -0.5 2.8 0.4
H -1.0 0.2 -0.2
H -2.2 0.4 1.2
H -2.3 1.4 -0.4
H 2.1 -1.8 0.5
H -0.3 -2.3 1.1
H -0.3 -1.0 2.2
H 0.7 -2.4 2.5
H 2.3 0.6 1.7

Product (Å), at 3.4 kcal/mol:
C -0.1 -0.0 -3.6
C -0.1 0.4 -2.3
C -0.0 -0.5 -1.1
C 1.1 -0.0 -0.2
O 1.5 1.1 -0.1
C -1.3 2.0 1.4
C -2.4 1.4 1.1
C 1.6 -1.0 0.9
C 0.4 -1.7 1.7
O 2.5 -0.4 1.7
H 0.1 -1.1 -3.8
H -0.2 0.7 -4.4
H -0.2 1.5 -2.1
H 0.2 -1.5 -1.4
H -0.8 1.8 2.4
H -0.8 2.6 0.7
H -0.9 -0.5 -0.6
H -2.9 0.7 1.8
H -2.9 1.6 0.2
H 2.0 -1.8 0.3
H -0.3 -2.2 1.0
H -0.2 -0.9 2.2
H 0.8 -2.3 2.4
H 2.6 0.5 1.4

Changing bonds at start, saddle and product (Å; atoms numbered as listed): O5–C6 1.44, 2.15, 3.31; C7–H17 1.09, 1.28, 2.93; C3–H17 3.25, 1.55, 1.10